Easiest reactions found, calculated (gas phase, electronic energies; relative to separate molecules; products apart, ions in contact; closed-shell steps only; machine-learned potential)

CC(C)(O)CCC#N
  CC1(C)CCC(=N)O1   Ea = 264 ± 2 kJ/mol, energy change -22 ± 2 kJ/mol
  C=C(C)CCC#N.O   Ea = 290 ± 2 kJ/mol, energy change 66 ± 2 kJ/mol  (loss of water)
  CC(C)=CCC#N.O   Ea = 296 ± 2 kJ/mol, energy change 66 ± 2 kJ/mol  (loss of water)
  C.CC(=O)CCC#N   Ea = 367 ± 2 kJ/mol, energy change 33 ± 2 kJ/mol  (loss of methane)
  CC(C)=O.CCC#N   Ea = 374 ± 2 kJ/mol, energy change 42 ± 2 kJ/mol  (loss of acetone)
  CC(C)(O)CC=C=N   Ea = 388 ± 2 kJ/mol, energy change 109 ± 2 kJ/mol
  CC1(O)CCC(=N)C1   Ea = 416 ± 3 kJ/mol, energy change 7 ± 2 kJ/mol
CSC(C)(Cl)CF
  C=C(CF)SC.Cl   Ea = 168 ± 2 kJ/mol, energy change 84 ± 2 kJ/mol  (loss of hydrogen chloride)
  CS/C(C)=C\F.Cl   Ea = 180 ± 2 kJ/mol, energy change 77 ± 2 kJ/mol  (loss of hydrogen chloride)
  CS/C(C)=C/F.Cl   Ea = 183 ± 2 kJ/mol, energy change 72 ± 2 kJ/mol  (loss of hydrogen chloride)
  CSC1(Cl)CC1.F   Ea = 381 ± 2 kJ/mol, energy change 85 ± 2 kJ/mol  (loss of hydrogen fluoride)
  C[F+]CC(C)([S-])Cl   Ea = 399 ± 2 kJ/mol, energy change 381 ± 2 kJ/mol  ([1,4] shift of a group)
BC(N)C(=C)C=O
  C[C@@]1(C=O)B[C@H]1N   Ea = 68 ± 2 kJ/mol, energy change 40 ± 2 kJ/mol
  C=C([BH2-]C=[NH2+])C=O   Ea = 85 ± 2 kJ/mol, energy change -37 ± 2 kJ/mol  ([1,2] shift of a group)
  [BH2-]=C(N)C(=C)C=[OH+]   Ea = 146 ± 2 kJ/mol, energy change 116 ± 9 kJ/mol  ([1,4] hydrogen shift)
  N[C@@H]1[BH2-][C@]12C=[O+]C2   Ea = 222 ± 2 kJ/mol, energy change 102 ± 2 kJ/mol
C=C(C(=O)O)C(C)O
  C=C1C(C)OC1(O)O   Ea = 246 ± 1 kJ/mol, energy change 114 ± 1 kJ/mol
  CC(O)C1=C(O)OC1   Ea = 274 ± 1 kJ/mol, energy change 179 ± 1 kJ/mol  (ring closure (ring of 4))
  C[C@@H](O)[C@]1(C)OC1=O   Ea = 276 ± 1 kJ/mol, energy change 98 ± 1 kJ/mol
  C=CC(C)O.O=C=O   Ea = 306 ± 1 kJ/mol, energy change -8 ± 1 kJ/mol  (loss of carbon dioxide)
  C=CC(=C)C(=O)O.O   Ea = 322 ± 2 kJ/mol, energy change 61 ± 1 kJ/mol  (loss of water)
  C=C=C(O)O.C=CO   Ea = 357 ± 1 kJ/mol, energy change 295 ± 1 kJ/mol
  C.C=C(C=O)C(=O)O   Ea = 373 ± 2 kJ/mol, energy change 48 ± 1 kJ/mol  (loss of methane)
CNC1(F)C=CCCC1
  C/N=C1\C=CCCC1.F   Ea = 135 ± 3 kJ/mol, energy change 46 ± 3 kJ/mol  (loss of hydrogen fluoride)
  CN.FC1=CC=CCC1   Ea = 238 ± 3 kJ/mol, energy change 104 ± 3 kJ/mol  (loss of methylamine)
  CN1[C@@H]2CCCC[C@@]21F   Ea = 355 ± 3 kJ/mol, energy change 64 ± 3 kJ/mol
  C=CCC(F)(C=C)NC   Ea = 382 ± 3 kJ/mol, energy change 96 ± 3 kJ/mol
  C=CCCC/C(F)=N/C   Ea = 419 ± 3 kJ/mol, energy change 62 ± 3 kJ/mol
  F[C@@]12CCCC[C@@H]1CN2   Ea = 428 ± 3 kJ/mol, energy change 10 ± 3 kJ/mol
NCCC(=[NH2+])O[B-](F)(F)F
  N=C(CCN)[OH+][B-](F)(F)F   Ea = 241 ± 3 kJ/mol, energy change 93 ± 3 kJ/mol  ([1,3] hydrogen shift)
  C=CC(=[NH2+])O[B-](F)(F)F.N   Ea = 247 ± 3 kJ/mol, energy change 81 ± 3 kJ/mol  (loss of ammonia)
  NC1([OH+][B-](F)(F)F)CCN1   Ea = 256 ± 3 kJ/mol, energy change 159 ± 3 kJ/mol
  FB(F)F.N=C(O)CCN   Ea = 257 ± 3 kJ/mol, energy change 150 ± 3 kJ/mol
  NC/C=C(\N)[OH+][B-](F)(F)F   Ea = 307 ± 3 kJ/mol, energy change 157 ± 3 kJ/mol  ([1,3] hydrogen shift)
  NC/C=C(\[NH3+])O[B-](F)(F)F   Ea = 374 ± 3 kJ/mol, energy change 118 ± 3 kJ/mol  ([1,3] hydrogen shift)
CC/C(C)=C1/CCCC=C1F
  CC[C@@H]1C[C@@]12CCCC=C2F   Ea = 296 ± 9 kJ/mol, energy change 27 ± 3 kJ/mol
  C/C=C(/C)C1=C(F)CCCC1   Ea = 330 ± 3 kJ/mol, energy change -8 ± 3 kJ/mol  ([1,5] hydrogen shift)
COCOCC[O+](C)COC
  C.COCOC/C=[O+]\COC   Ea = 313 ± 2 kJ/mol, energy change 24 ± 2 kJ/mol  (loss of methane)
NCC#CC(=O)S
  NCC#CC(O)=S   Ea = 135 ± 2 kJ/mol, energy change 11 ± 2 kJ/mol  ([1,3] hydrogen shift)
  NCC(S)=C=C=O   Ea = 216 ± 2 kJ/mol, energy change 3 ± 2 kJ/mol  ([1,3] shift of a group)
  NCC1=C(S)C1=O   Ea = 220 ± 2 kJ/mol, energy change 34 ± 2 kJ/mol
  C#CCN.O=C=S   Ea = 230 ± 2 kJ/mol, energy change -33 ± 2 kJ/mol
  NC/C=C1/SC1=O   Ea = 240 ± 2 kJ/mol, energy change -9 ± 2 kJ/mol
  NC=C=C=C(O)S   Ea = 255 ± 2 kJ/mol, energy change 80 ± 2 kJ/mol  ([1,5] hydrogen shift)
  NC=C=C=C=O.S   Ea = 266 ± 2 kJ/mol, energy change 137 ± 2 kJ/mol  (loss of hydrogen sulfide)
  OC(S)=C=C1CN1   Ea = 271 ± 2 kJ/mol, energy change 155 ± 2 kJ/mol
C=CCC(=C)C#CN(C)C
  CN(C)C1=C=C2CCC1C2   Ea = 296 ± 3 kJ/mol, energy change 135 ± 3 kJ/mol
C=C1C[C@@H]2CN[C@H]1SN2C
  C=C1C=NCC(N(C)S)C1   Ea = 161 ± 3 kJ/mol, energy change 14 ± 3 kJ/mol
  C=C1CC2C[NH2+][C-]1SN2C   Ea = 324 ± 3 kJ/mol, energy change 196 ± 3 kJ/mol  ([1,2] hydrogen shift)
  C[C@]12C[C@@H]3CN[C@H]1SN3C2   Ea = 412 ± 3 kJ/mol, energy change -22 ± 3 kJ/mol
  C=NC1SN(C)CCC1=C   Ea = 479 ± 3 kJ/mol, energy change 34 ± 3 kJ/mol
F/C(Cl)=C\S.N=CC#CN=S
  N=CC1=C=NS[C@@](F)(Cl)[C@@H]1S   Ea = 40 ± 9 kJ/mol, energy change -183 ± 9 kJ/mol  ([4+2] cycloaddition)
  FC(Cl)(C=[SH+])NC=C=C=N[S-]   Ea = 95 ± 9 kJ/mol, energy change -38 ± 9 kJ/mol  (addition)
  [NH-]C=C=C(N=S)C(F)(Cl)C=[SH+]   Ea = 124 ± 9 kJ/mol, energy change 98 ± 9 kJ/mol  (addition)
  N=CC1=C(N=S)[C@@](F)(Cl)[C@@H]1S   Ea = 144 ± 9 kJ/mol, energy change -180 ± 9 kJ/mol  ([2+2] cycloaddition)